Easiest computed reactions found for O=C=NCC(=O)O, by partner (gas phase, no zero-point energy; relative to separate molecules; ±3 kJ/mol)

- nitrone → CN1CN(CC(=O)O)C(=O)O1 (barrier 62 kJ/mol, reaction energy -132 kJ/mol)
- hydroxylamine → O=C=NCC(O)(O)NO (barrier 138 kJ/mol, reaction energy -8 kJ/mol)
- formonitrile oxide → O=C=NCC1(O)OC=NO1 (barrier 88 kJ/mol, reaction energy -105 kJ/mol)
- hydrogen fluoride → O=C(O)CNC(=O)F (barrier 141 kJ/mol, reaction energy -72 kJ/mol)
- methanethiol → CSC(O)(O)CN=C=O (barrier 172 kJ/mol, reaction energy 13 kJ/mol)
- hydrogen cyanide → N=COC(=O)CN=C=O (barrier 95 kJ/mol, reaction energy -13 kJ/mol)
- hydrogen sulfide → O=C(O)CNC(=O)S (barrier 147 kJ/mol, reaction energy -76 kJ/mol)